Computed reactions, easiest found (gas phase, no zero-point energy; reactants and products apart; machine-learned potential)

reaction, barrier, reaction energy (kcal/mol)
C=CCC=C=O.O=[O+][O-]>>O=C=CCC1COOO1  3.0 ± 0.5  -56.9 ± 0.4
C=CCC=C=O.O=[O+][O-]>>C=CCC1OOOC1=O  5.4 ± 1.1  -72.5 ± 1.3
O=C=CCc1cccs1.O=COO>>O=C=CCC(=S)/C=C\C=O.O=CO  19.7 ± 0.9  -33.6 ± 0.9
O=C=CCc1cccs1.O=COO>>O=COOC(=O)CCc1cccs1  24.9 ± 0.9  -36.8 ± 0.9
CC(=C=O)CN.O=COO>>CC1(CN)OC1=O.O=CO  10.9 ± 0.7  -63.5 ± 0.7
CC(=C=O)CN.O=COO>>CC(=C=O)C[NH2+][O-].O=CO  14.8 ± 0.7  -8.4 ± 0.7
CC(=C=O)CN.O=COO>>C=C(CN)C(=O)C(O)OO  52.3 ± 0.7  -9.5 ± 0.7
C=CCC(C)=C=O.O=COO>>C=CCC1(C)OC1=O.O=CO  13.7 ± 0.4  -63.5 ± 0.4
C=CCC(C)=C=O.O=COO>>CC(=C=O)CC1CO1.O=CO  18.4 ± 0.6  -49.9 ± 0.4
CC(F)=C=O.Oc1ccccc1>>C/C(F)=C(\O)C1C=CC=CC1=O  16.7 ± 0.8  -13.3 ± 0.8
CC(F)=C=O.Oc1ccccc1>>C[C@@]1(F)C(=O)[C@]2(O)C=C[C@H]1C=C2  35.0 ± 0.9  -19.4 ± 0.8
COC(=O)C(C)=C=O.Oc1ccccc1>>COC(=O)[C@@H](C)C(=O)[C@@H]1C=CC=CC1=O  33.7 ± 0.6  -3.7 ± 0.6
COC(=O)C(C)=C=O.Oc1ccccc1>>COC(=O)[C@@](C)(C=O)[C@H]1C=CC=CC1=O  57.9 ± 0.6  +1.4 ± 0.6
COC(=O)C(C)=C=O.Oc1ccccc1>>COC(=O)C(C)(C=O)c1ccccc1O  82.5 ± 2.1  -16.8 ± 0.6
O=C=CC[SiH3].Oc1ccccc1>>O=C1C=CC=CC1/C(O)=C/C[SiH3]  19.4 ± 0.9  -4.4 ± 0.8
O=C=CC[SiH3].Oc1ccccc1>>O=C1C=CC=CC1C(=O)CC[SiH3]  31.3 ± 0.8  -9.9 ± 0.9
O=C=CC[SiH3].Oc1ccccc1>>O=C(CC[SiH3])Oc1ccccc1  35.4 ± 0.8  -35.5 ± 0.8
O=C=CC[SiH3].Oc1ccccc1>>O=C1[C@H]2C=C[C@](O)(C=C2)[C@@H]1C[SiH3]  41.6 ± 2.2  -3.7 ± 0.9
O=C=CC[SiH3].Oc1ccccc1>>O=C1[C@@H]2C=C[C@@H](C(O)=C2)[C@H]1C[SiH3]  44.5 ± 0.9  -6.7 ± 0.8
O=C=CC[SiH3].Oc1ccccc1>>O=C(/C=C\[SiH3])C1C=C(O)C=CC1  52.3 ± 0.9  +2.8 ± 0.8
O=C=CC[SiH3].Oc1ccccc1>>O=C(/C=C/[SiH3])[C@@H]1C=CC=C[C@H]1O  56.0 ± 0.9  +8.8 ± 0.8
O=C=CC[SiH3].Oc1ccccc1>>O=C=C(C[SiH3])C1C=CCC(O)=C1  67.6 ± 0.9  +9.2 ± 0.9
O=C=CCS.Oc1ccccc1>>O=C1C=CC=CC1/C(O)=C/CS  20.2 ± 0.9  -2.9 ± 0.8
O=C=CCS.Oc1ccccc1>>O=C(CCS)Oc1ccccc1  37.6 ± 0.8  -35.7 ± 0.8
O=C=CCS.Oc1ccccc1>>O=C1[C@H]2C=C[C@](O)(C=C2)[C@@H]1CS  40.0 ± 2.2  -4.7 ± 0.8
O=C=CCS.Oc1ccccc1>>O=C1[C@@H]2C=C[C@@H](C=C2O)[C@H]1CS  44.7 ± 0.9  -5.9 ± 0.8